Calculated barriers (electronic energies, gas phase; relative to separate molecules; closed-shell steps only; from a machine-learned potential)

product, barrier (kcal/mol)

**C=P.COCOCc1ccccc1**
COCOC[C@@]12C=C[C@@H](C=C1)PC2	24.1 ± 1.0  ([4+2] cycloaddition)

---

**C=P.COCOCc1ccc(C(F)(F)F)cc1**
COCOC[C@@]12C=C[C@@](C(F)(F)F)(C=C1)PC2	22.5 ± 1.2  ([4+2] cycloaddition)
CCPOCOCc1ccc(C(F)(F)F)cc1	59.2 ± 1.2

---

**COCOCC=O.P**
COCOCCOP	64.3 ± 0.6  (addition)
COCOC.O=CP	76.8 ± 0.6

---

**COCOC.P**
CO.COCP	68.6 ± 0.4

---

**COCOCOC(C)=O.P**
COCOCOC(C)(O)P	57.3 ± 0.7  (addition)
CC(=O)P.COCOCO	63.9 ± 0.7
COCOCOC(C)OP	69.4 ± 0.7  (addition)
CC=O.COCOCOP	77.8 ± 0.7

---

**C#CCOCOC.P**
COCOC/C=C/P	53.0 ± 0.6  (addition)

---

**COCOCCC#N.P**
COCOCCC(=N)P	57.3 ± 0.6  (addition)
CP.N#CCCOCO	80.3 ± 2.1

---

**COCOCC#N.[SiH4]**
COCOC/C=N/[SiH3]	51.7 ± 0.6  (addition)
COC.N#CCO[SiH3]	67.3 ± 0.6
CC#N.COCO[SiH3]	72.8 ± 0.6
COCC#N.CO[SiH3]	73.0 ± 0.6
C.N#CCOCO[SiH3]	81.1 ± 0.6